Computed activation energies (electronic energies, gas phase)

Cl[C:1](=C=C1SCC[BH:3]1)[Cl:2] → Cl[C:1]#CC1=[S+]CC[BH-:3]1[Cl:2] ([1,4] shift of a group): broken C1–Cl2; formed Cl2–B3; barrier 30 ± 1 kcal/mol

ClC(Cl)=C=C1S[CH2:3][CH2:2][BH:1]1 → ClC(Cl)=C=C1S[CH2:3][B:1]1[CH3:2] (rearrangement): broken B1–H4, C2–C3; formed B1–C3, C2–H4; barrier 65 ± 1 kcal/mol

* * *

CC#CC(=O)[C:1]1([CH3:2])C[P:3]1Br → CC#CC(=O)[C:1](C[PH:3]Br)=[CH2:2] (rearrangement): broken C1–P3, C2–H4; formed P3–H4; barrier 54 ± 2 kcal/mol

CC1(C(C#C[CH3:1])=[O:2])CP1Br → CC1(C(=C=C=[CH2:1])[OH:2])CP1Br ([1,5] hydrogen shift): broken C1–H3; formed O2–H3; barrier 62 ± 1 kcal/mol

C[C:1]#C[C:2](=O)[C:3]1([CH3:4])CP1Br → BrP1C[C:3]1=[CH2:4].C[CH:1]=C=[C:2]=O (fragmentation): broken C2–C3, C4–H5; formed C1–H5; barrier 67 ± 1 kcal/mol

* * *

CCC([SH:1])=[C:2]=C(C)C → CCC(=[S:1])[CH:2]=C(C)C ([1,3] hydrogen shift): broken S1–H3; formed C2–H3; barrier 43 ± 1 kcal/mol

CCC([SH:1])=[C:2]=[C:3](C)C → CCC1=[C:2]([CH:3](C)C)[S:1]1 (rearrangement): broken S1–H4; formed S1–C2, C3–H4; barrier 54 ± 1 kcal/mol

CC[C:1](=C=C(C)[CH3:3])[SH:2] → CC[C:1]#CC(C)=[CH2:3].[SH2:2] (loss of hydrogen sulfide): broken C1–S2, C3–H4; formed S2–H4; barrier 60 ± 1 kcal/mol

CCC(=C=[C:2](C)[CH3:3])[SH:1] → CCC(C#[C:2]C)=[S:1].[CH4:3] (loss of methane): broken S1–H4, C2–C3; formed C3–H4; barrier 79 ± 1 kcal/mol

* * *

C=CC[C@@:1]1([Cl:2])[C@@H:3]2NS[C@H:4]12 → C=CC[C:1]1=[CH:4]SN[CH:3]1[Cl:2] (rearrangement): broken C1–Cl2, C3–C4; formed Cl2–C3; barrier 13 ± 1 kcal/mol